[1,3] hydrogen shift: 8 computed examples (gas phase, electronic energies; closed-shell steps only; machine-learned potential)

(barrier; eV)
C=NC(C)(/C=C/S)CC(C)C>>C=NC(C)(CC=S)CC(C)C  2.54 ± 0.03
CC(=O)CCO/C=C\CN>>C/C(O)=C/CO/C=C\CN  2.98 ± 0.03
C=COCC(N)=O>>C=COCC(=N)O  2.14 ± 0.02
C/C(=C/Cl)C(=N)O>>C/C(=C/Cl)C(N)=O  1.42 ± 0.02
CC(C)(C)OC1=[NH+]C(=O)C(O)=C1>>CC(C)(C)OC1=CC(=[OH+])C(O)=N1  2.67 ± 0.04
O=C(CCO)OP(=O)(O)O>>O=P(O)(O)O/C(O)=C/CO  3.48 ± 0.03
CCC=C=C(O)O>>CC/C=C/C(=O)O  2.14 ± 0.02
Nc1ccc(CO/C=C/S)cc1>>N=C1C=CC(CO/C=C/S)=CC1  3.61 ± 0.04